Computed reactions, easiest found (gas phase, no zero-point energy; relative to separate molecules; machine-learned potential, ±0.6 kcal/mol)

C#Cc1nc(=S)[nH][nH]1
* C#Cc1nc(S)n[nH]1, energy change -15.7 kcal/mol; activation energy 31.1 kcal/mol
* C#CC(=N)/N=C1\NS1, energy change 29.6 kcal/mol; activation energy 42.7 kcal/mol
* C#CC1=N[NH2+]C([S-])=N1, energy change 15.7 kcal/mol; activation energy 53.8 kcal/mol
* C#Cc1n[nH]c(S)n1, energy change -14.9 kcal/mol; activation energy 79.1 kcal/mol

C#CC(=O)NS.C=C(C)OC#N
* C=C(C/C=C/C(=O)NS)OC#N, energy change -40.3 kcal/mol; activation energy 29.4 kcal/mol